Calculated barriers (electronic energies, gas phase; from a machine-learned potential, ±0.03 eV)

Reactant: CCC(=O)/C(F)=C(\C)F
Product: C=C(F)/C(F)=C(\O)CC
Barrier: 1.46 eV

Reactant: CCC(=O)/C(F)=C(\C)F
Product: C/C=C(O)\C(F)=C(/C)F
Barrier: 3.04 eV

Reactant: CCC(=O)/C(F)=C(\C)F
Product: C[C@H]1C(=O)[C@H](F)[C@]1(C)F
Barrier: 3.42 eV

Reactant: CCC(=O)/C(F)=C(\C)F
Product: C=C=C(F)C(=O)CC.F
Barrier: 3.44 eV